Lowest calculated barriers found (gas phase, electronic energies; machine-learned potential, ±0.8 kcal/mol)

{
  "reactant": "C=CCC/C=C(/CC)N1CO1",
  "reactions_kcal_mol": [
    {
      "product": "C=CC/C=C\\C(CC)=N\\CO",
      "reaction_energy": -46.2,
      "barrier": 38.8
    }
  ]
}